Loss of propene, calculated barrier and reaction energy (electronic energies, gas phase; products apart; closed-shell steps only)

barrier, reaction energy in kcal/mol
CCCC(C)=C=C(C)C(=O)Cl | C=CC.CC#CC(C)C(=O)Cl | 61.0 ± 0.8 | +30.6 ± 0.8
C=CC[C@](C)(F)[C@H](C)CC | C=CC.CC/C(C)=C(/C)F | 62.0 ± 0.7 | +22.7 ± 0.7
CC(C)O/N=C(\S)CO | C=CC.O=NC(S)CO | 63.4 ± 0.6 | +41.0 ± 0.6
CCCOC(=C=S)/N=C/OC | C=CC.CO/C=N/C(=O)C=S | 45.9 ± 0.8 | -5.4 ± 0.8
C=CCC(C)C(=S)OC | C=CC.C=CC(=S)OC | 54.6 ± 0.6 | +23.9 ± 0.6
CNC(C)(N)OC(C)C | C=CC.CNC(C)(N)O | 69.3 ± 0.6 | +15.1 ± 0.6
CC(C)OC(=N)N | C=CC.NC(N)=O | 48.6 ± 0.5 | +3.1 ± 0.5
C=CC[C@]1(CC)N[C@H]1N | C=CC.CCC1=NC1N | 51.8 ± 0.7 | +25.4 ± 0.6
C#CC(O)(C=C)C(C)C | C=C=C(O)C=C.C=CC | 58.4 ± 0.4 | +19.7 ± 0.4
CC(C)O/C=C(\CN)C(=O)F | C=CC.NCC(C=O)C(=O)F | 50.3 ± 0.8 | +18.8 ± 0.8
CC(C)OC(=N)N | C=CC.N=C(N)O | 67.9 ± 0.5 | +18.0 ± 0.5
C=CC[C@](C)(F)[C@H](C)CC | C=C(F)C(C)CC.C=CC | 66.1 ± 0.7 | +24.4 ± 0.7